Computed reactions, easiest found (gas phase, no zero-point energy; relative to the pair in contact; products in contact; ±3 kJ/mol)

reaction, reaction energy, barrier (kJ/mol)
C=[O+]C.CC(=C=O)C(F)F >> C=O.C[O+]=C=C(C)C(F)F  75  104
C=[O+]C.CC(=C=O)C(F)F >> C/[O+]=C/O/C=C(/C)C(F)F  -106  217
C=[O+]C.CC(=C=O)C(F)F >> C/C(C#[O+])=C\F.C=O.CF  -19  228
CCC(C)=C=O.[NH4+] >> CCC(C)C#[O+].N  11  36
CCC(C)=C=O.[NH4+] >> CC/C(C)=C(/[NH3+])O  -15  161